FC(F)(F)c1ccc(/C=C/CCl)cc1 with 5 partners: lowest computed barriers found (electronic energies, gas phase; relative to the pair in contact; products in contact; from a machine-learned potential, ±1.1 kcal/mol)

| partner | products | barrier (kcal/mol) | reaction energy (kcal/mol) |
|---|---|---|---|
| hydronium | C=C[CH+]c1ccc(C(F)(F)F)cc1.Cl.O | 2 | -4 |
| hydroxide | FC(F)(F)c1ccc(/[C-]=C/CCl)cc1.O | 4 | -2 |
| protonated formaldehyde | C=O.F.F[C+](F)c1ccc(/C=C/CCl)cc1 | 6 | -5 |
| methoxymethyl cation | C=C[CH+]c1ccc(C(F)(F)F)cc1.C=O.CCl | 22 | +4 |
| nitrite | C=CC(ON=O)c1ccc(C(F)(F)F)cc1.[Cl-] | 26 | -4 |